Lowest calculated barriers found (electronic energies, gas phase; reactants and products apart; machine-learned potential)

C=C=C1OCS1.C=NC(=S)C#N

| product | barrier (eV) | reaction energy (eV) | kind |
|---|---|---|---|
| C#CC1(CNC(=S)C#N)OCS1 | 0.93 ± 0.04 | -1.53 ± 0.04 | addition |
| C/N=C(/C#N)SC=C=C1OCS1 | 1.10 ± 0.04 | -1.08 ± 0.04 | addition |

C/C=C1/NC1C.SC1C=NO1

| product | barrier (eV) | reaction energy (eV) | kind |
|---|---|---|---|
| C[C@@H]1N[C@@H]1[C@H](C)N1C=C(S)O1 | 1.57 ± 0.04 | -1.01 ± 0.03 | addition |

CCC(=C=CO)C(C)OC

| product | barrier (eV) | reaction energy (eV) | kind |
|---|---|---|---|
| CC/C(=C\C=O)C(C)OC | 2.16 ± 0.02 | -1.04 ± 0.02 | [1,3] hydrogen shift |
| CC/C(=C/C=O)C(C)OC | 2.23 ± 0.02 | -1.01 ± 0.02 | [1,3] hydrogen shift |
| C=C.COC(C)C#CCO | 2.62 ± 0.02 | 1.33 ± 0.02 | loss of ethylene |
| C/C=C(\C#CO)CC.CO | 3.11 ± 0.02 | 0.94 ± 0.02 | loss of methanol |
| CCC(=C\OC)/C(C)=C/O | 3.60 ± 0.02 | -0.74 ± 0.02 | [1,3] shift of a group |

C=C1CC(=N)NC1C(=N)N

| product | barrier (eV) | reaction energy (eV) | kind |
|---|---|---|---|
| CC1=CNC(=N)C1.N#CN | 2.10 ± 0.03 | 0.70 ± 0.03 |  |
| C=C1CC(N)=NC1C(=N)N | 2.17 ± 0.03 | -0.17 ± 0.03 | [1,3] hydrogen shift |
| C=C1[CH-][NH2+]C(=N)C1.N=C=N | 3.12 ± 0.03 | 3.82 ± 0.03 |  |
| N=C1C=C2CN[C@@H](N)[C@@H]2N1 | 3.39 ± 0.09 | 0.29 ± 0.03 |  |
| C=C1C=NC(=N)C1.N=CN | 3.82 ± 0.09 | 0.97 ± 0.03 |  |
| C[C@@]12CC(=N)N[C@@H]1C(N)=N2 | 3.83 ± 0.03 | 0.18 ± 0.03 |  |
| N=C1C[C@@H]2CN=C(N)[C@H]2N1 | 4.16 ± 0.03 | 0.12 ± 0.03 |  |
| C=C(C)C(N=C=N)C(=N)N | 4.66 ± 0.03 | 0.73 ± 0.03 |  |